Calculated reactions, lowest barriers found (electronic energies, gas phase; reactants and products apart; closed-shell steps only)

C=C[SiH](O)N(CC)CSC
→ C=C[SiH](O)N(C)CC.C=S: activation energy 249 ± 3 kJ/mol   energy change +121 ± 3 kJ/mol
→ C=C.C=C[SiH](O)NCSC: activation energy 334 ± 3 kJ/mol   energy change +84 ± 3 kJ/mol
→ C=C/[Si](O)=N/CSC.CC: activation energy 409 ± 3 kJ/mol   energy change +140 ± 3 kJ/mol

* * *

CC(CF)CCl
→ C=C(C)CF.Cl: activation energy 264 ± 2 kJ/mol   energy change +77 ± 2 kJ/mol
→ C=C(C)CCl.F: activation energy 266 ± 2 kJ/mol   energy change +50 ± 2 kJ/mol
→ Cl.FCC1CC1: activation energy 328 ± 2 kJ/mol   energy change +108 ± 2 kJ/mol
→ CC(Cl)CCF: activation energy 333 ± 2 kJ/mol   energy change -7 ± 2 kJ/mol
→ C[C@H]1C[C@@H]1Cl.F: activation energy 373 ± 2 kJ/mol   energy change +87 ± 2 kJ/mol
→ CCC(F)CCl: activation energy 377 ± 2 kJ/mol   energy change -5 ± 2 kJ/mol
→ C=CCCl.CF: activation energy 450 ± 2 kJ/mol   energy change +122 ± 2 kJ/mol

* * *

C=CCCN=C=C(CN)ON
→ C=CCCC(C#N)(CN)ON: activation energy 218 ± 9 kJ/mol   energy change -152 ± 3 kJ/mol

* * *

CC[C@H]1OC[C@@H](N)C(Cl)=C1C
→ C=C1C(Cl)=CCOC1CC.N: activation energy 309 ± 3 kJ/mol   energy change +74 ± 3 kJ/mol
→ C/C=C/C(C)=C(/Cl)C(N)CO: activation energy 310 ± 3 kJ/mol   energy change +63 ± 3 kJ/mol
→ C=C(N)/C(Cl)=C(/C)C(O)CC: activation energy 329 ± 3 kJ/mol   energy change +49 ± 3 kJ/mol
→ CC[C@H]1OC[C@H]2N[C@@]2(Cl)[C@@H]1C: activation energy 352 ± 3 kJ/mol   energy change +64 ± 3 kJ/mol
→ CCC(OCC=N)/C(C)=C/Cl: activation energy 405 ± 3 kJ/mol   energy change +88 ± 3 kJ/mol

* * *

N=C(N)O.[O-]C1=C2[S+]3OC23CN1
→ NC(=O)N[C@]1(O)NC[C@]23O[S+]2[C-]13: activation energy 51 ± 4 kJ/mol   energy change -35 ± 4 kJ/mol

* * *

C=C(O)C(=S)C(S)NC
→ C=C(O)C(=S)C([S-])[NH2+]C: activation energy 110 ± 3 kJ/mol   energy change +40 ± 3 kJ/mol
→ CN[C@H](S)[C@@]1(S)CC1=O: activation energy 161 ± 3 kJ/mol   energy change +94 ± 3 kJ/mol
→ C=NC(S)/C(S)=C(\C)O: activation energy 195 ± 3 kJ/mol   energy change +11 ± 3 kJ/mol

* * *

O=[C-]C12N[S+]1N2CS
→ O=C1SN/C1=N/CS: activation energy 77 ± 9 kJ/mol   energy change -211 ± 2 kJ/mol
→ N=C1C(=O)[SH+]CN1[S-]: activation energy 78 ± 9 kJ/mol   energy change -60 ± 2 kJ/mol
→ O=CC12N[S+]1N2C[S-]: activation energy 81 ± 3 kJ/mol   energy change -22 ± 2 kJ/mol
→ N=C(C#[O+])N([S-])CS: activation energy 87 ± 9 kJ/mol   energy change -56 ± 9 kJ/mol
→ O=C1SCN2SNC12: activation energy 138 ± 2 kJ/mol   energy change -174 ± 3 kJ/mol

* * *

CCC1=C(S)C1
→ C=C(C=S)CC: activation energy 196 ± 2 kJ/mol   energy change -136 ± 2 kJ/mol
→ CCC(C)=C=S: activation energy 208 ± 2 kJ/mol   energy change -120 ± 2 kJ/mol
→ C=C=C(S)CC: activation energy 238 ± 9 kJ/mol   energy change -64 ± 2 kJ/mol
→ CCC1=CC1=S.[H][H]: activation energy 258 ± 2 kJ/mol   energy change +93 ± 2 kJ/mol
→ C.C=C1CC1=S: activation energy 305 ± 2 kJ/mol   energy change +68 ± 2 kJ/mol
→ C/C=C1C=C/1S.[H][H]: activation energy 320 ± 2 kJ/mol   energy change +169 ± 2 kJ/mol

* * *

CN=O
→ C=[NH+][O-]: activation energy 222 ± 1 kJ/mol   energy change -8 ± 1 kJ/mol
→ C=NO: activation energy 259 ± 1 kJ/mol   energy change -54 ± 1 kJ/mol

* * *

C=C(CC)C(C)(C)O
→ C=C(C)C(=C)CC.O: activation energy 299 ± 1 kJ/mol   energy change +48 ± 1 kJ/mol
→ C=CCC.CC(C)=O: activation energy 357 ± 1 kJ/mol   energy change +46 ± 1 kJ/mol
→ C.C=C(CC)C(C)=O: activation energy 363 ± 1 kJ/mol   energy change +20 ± 1 kJ/mol

* * *

C=C=C(F)P(C)F
→ C=PF.CC#CF: activation energy 210 ± 2 kJ/mol   energy change +164 ± 2 kJ/mol
→ C=C=C=P(C)(F)F: activation energy 242 ± 2 kJ/mol   energy change -62 ± 2 kJ/mol
→ CP(F)C#CCF: activation energy 278 ± 2 kJ/mol   energy change -16 ± 2 kJ/mol
→ C=C=C(F)P=C.F: activation energy 280 ± 2 kJ/mol   energy change +164 ± 2 kJ/mol
→ C#C/C(F)=P/C.F: activation energy 301 ± 2 kJ/mol   energy change +156 ± 2 kJ/mol
→ CP1C(F)=C1CF: activation energy 305 ± 2 kJ/mol   energy change +125 ± 2 kJ/mol

* * *

CC(C)=C=C(S)/N=C\F
→ CC(C)=C=C([S-])/[NH+]=C\F: activation energy 154 ± 3 kJ/mol   energy change +121 ± 3 kJ/mol